Calculated reactions (electronic energies, gas phase; reactants and products apart; machine-learned potential)

CCC(OC)C(=S)[NH:1]C(C)=[O:2] → CCC(OC)C(=S)/[N:1]=C(\C)[OH:2] ([1,3] hydrogen shift): broken N1-H3; formed O2-H3; barrier 180 ± 3 kJ/mol, ΔE +58 ± 3 kJ/mol

CC(=O)NC(=S)[CH:2]([CH2:1]C)[O:3]C → CC(=O)NC(=S)/[CH:2]=[CH:1]\C.C[OH:3] (loss of methanol): broken C1-H4, C2-O3; formed O3-H4; barrier 301 ± 3 kJ/mol, ΔE +79 ± 3 kJ/mol

CCC(OC)C(=S)NC([CH3:1])=[O:2] → CCC(OC)C(=S)NC(=[CH2:1])[OH:2] ([1,3] hydrogen shift): broken C1-H3; formed O2-H3; barrier 311 ± 3 kJ/mol, ΔE +74 ± 3 kJ/mol

CCC(OC)C(=S)[NH:1][C:2](=O)[CH3:3] → CCC(OC)C(=S)[N:1]=[C:2]=O.[CH4:3] (loss of methane): broken N1-H4, C2-C3; formed C3-H4; barrier 379 ± 3 kJ/mol, ΔE +82 ± 3 kJ/mol

CC[CH:1](OC)[C:2](=S)[NH:3]C(C)=O → CC(=O)[N:3]=[C:2]=S.CC[CH2:1]OC (fragmentation): broken C1-C2, N3-H4; formed C1-H4; barrier 394 ± 3 kJ/mol, ΔE +90 ± 3 kJ/mol

C=NC(F)[CH:2]=[CH2:1].C[CH:3]1N=[C:4]1C=O → C=N[C@H](F)[C@H:2]([CH3:1])[C@@:4]1(C=O)N=[C:3]1C (addition): broken C3-H5; formed C1-H5, C2-C4; barrier 110 ± 4 kJ/mol, ΔE -169 ± 4 kJ/mol

C=N[CH:2](F)C=[CH2:1].CC1N=C1[CH:3]=[O:4] → C=N/[C:2](F)=C\[CH2:1][C@H:3](C1=N[C@@H]1C)[OH:4] (addition): broken C2-H5; formed C1-C3, H5-O4; barrier 125 ± 4 kJ/mol, ΔE -99 ± 4 kJ/mol

C=N[CH:2](F)C=[CH2:1].CC1N=C1[CH:3]=[O:4] → C=N/[C:2](F)=C/[CH2:1][C@@H:3](C1=N[C@@H]1C)[OH:4] (addition): broken C2-H5; formed C1-C3, H5-O4; barrier 133 ± 4 kJ/mol, ΔE -99 ± 4 kJ/mol

C=C[CH:1](F)N=[CH2:2].CC1N=C1[CH:3]=[O:4] → C=C/[C:1](F)=N\[CH2:2][O:4][CH2:3]C1=NC1C (addition): broken C1-H5; formed C2-O4, H5-C3; barrier 147 ± 4 kJ/mol, ΔE -72 ± 4 kJ/mol

C=NC(F)[CH:2]=[CH2:1].O=CC1=NC1[CH3:3] → C=N[C@H](F)[CH2:2][CH2:1][CH2:3][C@H]1N=C1C=O (addition): broken C3-H4; formed C1-C3, C2-H4; barrier 360 ± 4 kJ/mol, ΔE -108 ± 4 kJ/mol

N[CH:1]([NH2:2])[CH2:3]C=[S:4] → C(=[CH2:3])[SH:4].N[CH:1]=[NH:2] (fragmentation): broken C1-C3, N2-H5; formed S4-H5; barrier 108 ± 2 kJ/mol, ΔE +50 ± 2 kJ/mol

NC(N)[CH2:1]C=[S:2] → NC(N)/[CH:1]=C/[SH:2] (rearrangement): broken C1-H3; formed S2-H3; barrier 235 ± 2 kJ/mol, ΔE +6 ± 2 kJ/mol

S=CC[CH:2]([NH2:1])[NH2:3] → S=CC[CH:2]=[NH:3].[NH3:1] (loss of ammonia): broken N1-C2, N3-H4; formed N1-H4; barrier 249 ± 2 kJ/mol, ΔE +60 ± 2 kJ/mol

CC[C@@H:1]1[C@@H:2](N)[O:3][P:4]1O → CC/[CH:1]=[CH:2]/N.O[P:4]=[O:3] (retro-[2+2] cycloaddition): broken C1-P4, C2-O3; barrier 78 ± 2 kJ/mol, ΔE +19 ± 2 kJ/mol